Computed reactions, easiest found (gas phase, electronic energies; products apart; closed-shell steps only; machine-learned potential)

Start: CC(=O)C(=C=N)C(C)=O

| product | reaction energy (kcal/mol) | barrier (kcal/mol) |
|---|---|---|
| CC(=O)/C(C=N)=C1/CO1 | 25.4 ± 0.6 | 62.3 ± 0.6 |
| C=C(O)C(=C=N)C(C)=O | 8.5 ± 0.6 | 62.4 ± 0.6 |
| C=C=O.CC(=O)C=C=N | 26.0 ± 0.6 | 77.0 ± 0.6 |

* * *

Start: C[C@@H]1N[C@@H](C(=O)F)[SiH2]1

| product | reaction energy (kcal/mol) | barrier (kcal/mol) |
|---|---|---|
| CC(NC=C=O)[SiH2]F | -18.0 ± 0.6 | 35.3 ± 0.6 |
| C/C=[NH+]\C([SiH2-])C(=O)F | 38.7 ± 0.6 | 42.8 ± 0.6 |
| CC=[SiH2].N=CC(=O)F | 43.1 ± 0.6 | 57.9 ± 2.1 |
| CC1NC(=C=O)[SiH2]1.F | 35.0 ± 0.6 | 61.3 ± 0.6 |
| CC1N/C(=C(/O)F)[SiH2]1 | 25.0 ± 0.6 | 75.8 ± 0.6 |

* * *

Start: C/C(CO)=C(/C)C(O)O

| product | reaction energy (kcal/mol) | barrier (kcal/mol) |
|---|---|---|
| C/C(C=O)=C(/C)CO.O | 5.7 ± 0.4 | 46.4 ± 0.4 |
| C=C(C)C(=C)C(O)O.O | 7.1 ± 0.4 | 69.2 ± 0.4 |
| C[C@@H](C(O)O)[C@@]1(C)CO1 | 3.0 ± 0.4 | 69.4 ± 0.4 |
| C[C@@H](CO)[C@]1(C)O[C@@H]1O | 8.4 ± 0.4 | 69.4 ± 0.4 |
| C/C=C(/C)CO.O=CO | -1.2 ± 0.4 | 73.4 ± 0.4 |

* * *

Start: C#CC1OCC1=O

| product | reaction energy (kcal/mol) | barrier (kcal/mol) |
|---|---|---|
| O=C1C=C=COC1 | 3.4 ± 0.3 | 55.2 ± 0.3 |
| C#CC1=C(O)CO1 | 12.9 ± 0.3 | 74.7 ± 0.3 |
| C#CC1OC=C1O | 18.8 ± 0.3 | 81.5 ± 0.3 |
| C#CC=O.[C]1CO1 | 67.6 ± 0.3 | 83.8 ± 0.4 |

* * *

Start: C=CC(O)N(C)/C=N/C

| product | reaction energy (kcal/mol) | barrier (kcal/mol) |
|---|---|---|
| C/N=C/NC.C=CC=O | 11.3 ± 0.6 | 45.8 ± 0.6 |
| C=N[C@@H]1CC[C@H](O)N1C | -8.3 ± 0.7 | 80.8 ± 0.7 |

* * *

Start: CC[C@@](C)(Cl)[C@H](N)CO

| product | reaction energy (kcal/mol) | barrier (kcal/mol) |
|---|---|---|
| C=C(CC)C(N)CO.Cl | 22.1 ± 0.6 | 49.8 ± 0.7 |
| CCC(C)(C=N)CO.Cl | 15.5 ± 0.6 | 52.4 ± 0.6 |
| CC[C@@](C)(Cl)[C@H]([NH3+])[CH-]O | 72.7 ± 0.6 | 77.0 ± 0.6 |
| C=O.CCC(C)(Cl)CN | 21.2 ± 0.6 | 95.4 ± 0.6 |
| CCC(C)Cl.N=CCO | 19.7 ± 0.6 | 101.0 ± 0.6 |